Calculated reactions (electronic energies, gas phase; closed-shell steps only; machine-learned potential)

reaction, barrier (kJ/mol)
C[C@H]1[C@@H](C)NO[C@@H]1N >> C[C@@H](NO)[C@H](C)C=N  234 ± 2
C=CCC(O)/C=C\C(=O)c1ccc(C#N)cc1 >> C=CCC(=O)C/C=C(\O)c1ccc(C#N)cc1  145 ± 5
O[C@]12CCSN(OC1)[C@@H]2[SiH3] >> OC1(CO[SiH3])C=NSCC1  152 ± 3
O[C@]12CCSN(OC1)[C@@H]2[SiH3] >> OC[C@]1(O)CC=S=N[C@@H]1[SiH3]  155 ± 9
O[C@]12CCSN(OC1)[C@@H]2[SiH3] >> OC[C@]1(O)CCSN2[SiH2][C@@H]21  201 ± 9
O[C@]12CCSN(OC1)[C@@H]2[SiH3] >> CON1SCCC(=O)C1[SiH3]  357 ± 3
O[C@]12CCSN(OC1)[C@@H]2[SiH3] >> CCSN1OCC(=O)C1[SiH3]  373 ± 3